Calculated reaction energies (electronic energies, gas phase; machine-learned potential, ±3 kJ/mol)

C=C(/C=C(/C)O)CN=O
- CC(=O)/C=C(\C)CN=O: energy change -35 kJ/mol

---

C=C=NC(=C)C1=C(C)NO1
- C=C=NC(=C)C(=O)C(C)=N: energy change -235 kJ/mol
- C=C=N/C(C)=C1\ONC1=C: energy change 2 kJ/mol

---

CO[C@]12C=NC[C@H](C)[C@H]1C2
- C=N/C=C(\C/C=C/C)OC: energy change 42 kJ/mol
- CC[C@H]1C(=O)C=NC[C@@H]1C: energy change -125 kJ/mol